[1,3] hydrogen shift, calculated reaction energy and barrier (electronic energies, gas phase; closed-shell steps only; ±0.6 kcal/mol)

(reaction energy, barrier; kcal/mol)
- NC(=O)c1ccc(Cl)cc1 → N=C(O)c1ccc(Cl)cc1: 11.4, 45.1
- CC(O)=C=NC(C)(C)N → CC(=O)/C=N/C(C)(C)N: -24.8, 46.2
- N[C@@H]1CC[C@H](F)[SiH2]1 → [NH3+][C@@H]1CC[C@H](F)[SiH-]1: 45.5, 54.6
- CS(=O)(=O)c1ccc(C(=O)OO)cc1 → C=S(=O)(O)c1ccc(C(=O)OO)cc1: 47.6, 63.7
- O=C1SC(=S)[C@@H]2C[C@H]12 → OC1=C2CC2C(=S)S1: 49.7, 77.2
- C=C(C)NC(F)CC → C=C([CH2-])[NH2+]C(F)CC: 64.4, 79.6